Calculated reaction energies (gas phase, no zero-point energy; reactants and products apart; closed-shell steps only)

# C[C@H]1ON[C@H](O)[C@H]1ON=O
1. C[C@H]1ON[C@H](O)C1=O.N=O; ΔE 14.0 ± 0.7 kcal/mol
# S=C1ON2CC12.S=CNS
1. S/N=C\S[C@]1(S)ON2C[C@H]21; ΔE -0.5 ± 0.7 kcal/mol  (addition)
# OC1=C(F)OCNO1
1. C=N.O=C(O)C(=O)F; ΔE -54.0 ± 0.6 kcal/mol  (retro-[4+2] cycloaddition)
# BC#COC1=NOS1.CC1(F)CN1S
1. O=C1SON1B/C=C\CC1(F)CN1S; ΔE -97.9 ± 1.0 kcal/mol
# C=C1CC(O)=C(P)C1
1. C[C@]12CC(=P)[C@@]1(O)C2; ΔE 31.5 ± 0.6 kcal/mol
2. C=C1CC(=O)C(P)C1; ΔE -6.6 ± 0.6 kcal/mol  ([1,3] hydrogen shift)
3. C[C@]12CC(=O)[C@@]1(P)C2; ΔE 14.1 ± 0.6 kcal/mol
4. C=C(C)CC(P)=C=O; ΔE 11.2 ± 0.6 kcal/mol
5. C[C@]12C=C(O)[C@@]1(P)C2; ΔE 40.8 ± 0.6 kcal/mol
# CC(=O)/C=C(/C)Cl
1. CC1=CC(C)(Cl)O1; ΔE 21.7 ± 0.5 kcal/mol  (ring closure (ring of 4))
2. C=C(Cl)/C=C(/C)O; ΔE 7.2 ± 0.5 kcal/mol  ([1,5] hydrogen shift)
3. CC(O)=C=C(C)Cl; ΔE 23.8 ± 0.5 kcal/mol  ([1,3] hydrogen shift)
4. C=C(O)/C=C(/C)Cl; ΔE 9.3 ± 0.5 kcal/mol  ([1,3] hydrogen shift)
5. C=C=CC(C)=O.Cl; ΔE 28.8 ± 0.5 kcal/mol  (loss of hydrogen chloride)
6. CC(=O)[C@H]1C[C@@H]1Cl; ΔE 7.3 ± 0.5 kcal/mol
# C[C@]1(CN)C[C@]1(C)CBr
1. C/C(=C\N)C(C)(C)CBr; ΔE -9.7 ± 0.6 kcal/mol
2. C=N.C[C@@H]1C[C@]1(C)CBr; ΔE 22.7 ± 0.6 kcal/mol
# CCC1(C)C=C(C)CN=C1C
1. C=C(C)/C=C(/C)CC.CC#N; ΔE 23.1 ± 0.8 kcal/mol  (retro-[4+2] cycloaddition)
2. C=C.CC1=CC(C)CN=C1C; ΔE 27.0 ± 0.8 kcal/mol  (loss of ethylene)
3. CC[C@]1(C)C=C(C)C=N[C@H]1C; ΔE 3.9 ± 0.8 kcal/mol  ([1,3] hydrogen shift)
# O=C1S/C1=N\S.O=NCCOP
1. O=C1S/C1=N\S[NH+]([O-])CCOP; ΔE -0.5 ± 0.8 kcal/mol  (addition)
# CN1[C@H]2N[C@]21S
1. C/N=C/C(=N)S; ΔE -67.7 ± 0.4 kcal/mol
2. CN([C]S)C=N; ΔE -41.8 ± 0.4 kcal/mol
3. C/N=C\C(=N)S; ΔE -61.7 ± 0.4 kcal/mol
4. CN1[C]NC1S; ΔE -24.6 ± 0.4 kcal/mol
# O=C(P)C1=CC1.S=CCC1CP1
1. O=C(P)[C@H]1C[C@@H]1S/C=C/[C@H]1CP1; ΔE -53.6 ± 0.8 kcal/mol  (addition)
2. PC1=C2C[C@H]2[C@@H](C[C@@H]2CP2)SO1; ΔE -22.9 ± 0.9 kcal/mol  ([4+2] cycloaddition)
3. O[C@](P)(S/C=C/[C@H]1CP1)C1=CC1; ΔE -12.1 ± 0.8 kcal/mol  (addition)
4. O=C(PSCCC1CP1)C1=CC1; ΔE -36.3 ± 0.8 kcal/mol  (addition)
5. O=C(P)C1(P2CC2CC=S)CC1; ΔE -55.8 ± 0.8 kcal/mol  (addition)
6. P[C@H](OP1C[C@@H]1CC=S)C1=CC1; ΔE -19.5 ± 0.8 kcal/mol  (addition)
# CC[C@]1(C)C[C@@]1(C)OC
1. C/C=C(\C)C(C)(C)OC; ΔE -8.4 ± 0.4 kcal/mol